Computed reactant, transition state and product (gas phase, electronic energies; ±0.6 kcal/mol)

C=NC(=C)C(O)CC → CCC(O)C1=NCC1 (ring closure (ring of 4))

Start (Å)
C -1.65 0.91 -2.01
N -0.77 0.28 -1.34
C -0.80 0.39 0.06
C -1.91 0.16 0.78
C 0.55 0.67 0.69
O 1.34 1.48 -0.16
C 1.28 -0.62 1.08
C 1.56 -1.56 -0.07
H -2.39 1.55 -1.54
H -1.66 0.81 -3.09
H -1.89 0.21 1.85
H -2.83 -0.13 0.30
H 0.38 1.25 1.59
H 1.30 1.10 -1.04
H 0.69 -1.12 1.85
H 2.22 -0.31 1.55
H 2.16 -1.08 -0.85
H 0.64 -1.91 -0.53
H 2.12 -2.43 0.27

Saddle point (Å), 36 kcal/mol above the start
C -1.99 0.89 -1.62
N -0.66 0.64 -1.47
C -0.58 0.50 -0.16
C -1.85 0.10 0.35
C 0.69 0.72 0.60
O 1.64 1.39 -0.20
C 1.26 -0.60 1.13
C 1.62 -1.58 0.03
H -2.41 1.77 -1.17
H -2.52 0.50 -2.49
H -2.16 0.31 1.37
H -2.28 -0.78 -0.10
H 0.45 1.36 1.46
H 1.33 1.34 -1.11
H 0.52 -1.04 1.81
H 2.14 -0.36 1.72
H 2.35 -1.14 -0.64
H 0.74 -1.85 -0.56
H 2.04 -2.49 0.45

Product (Å), -1 kcal/mol from the start
C -2.02 0.77 -1.33
N -0.57 1.15 -1.34
C -0.43 0.71 -0.14
C -1.84 0.25 0.12
C 0.84 0.72 0.63
O 1.87 1.27 -0.15
C 1.22 -0.69 1.10
C 1.41 -1.66 -0.06
H -2.67 1.63 -1.45
H -2.26 0.02 -2.07
H -2.38 0.79 0.90
H -1.96 -0.82 0.26
H 0.69 1.34 1.52
H 1.48 1.55 -0.98
H 0.45 -1.05 1.78
H 2.14 -0.61 1.67
H 2.16 -1.29 -0.75
H 0.48 -1.80 -0.62
H 1.72 -2.64 0.30

Bond lengths, start to saddle to product (Å; atoms in order): C1-C4 2.90, 2.13, 1.55